Isomers, calculated energies in kJ/mol (electronic energies, gas phase; best shapes found)

| isomer | energy |
|---|---|
| CO[C@H]1O[C@](C)(F)CCC1=O | 0 |
| COC1=CO[C@@H](C)[C@@](C)(F)O1 | 73 ± 3 |
| C=C[C@@](C)(F)O[C@@H](C=O)OC | 110 ± 3 |

| isomer | energy |
|---|---|
| C=C(N)C=O | 0 |
| CC(=N)C=O | 5 ± 2 |
| N=C1CC1O | 156 ± 2 |
| C=C1NC1O | 157 ± 2 |
| O[C@@H]1[C@H]2CN12 | 179 ± 2 |

| isomer | energy |
|---|---|
| C=C/C(C)=C(\F)N=C | 0 |
| C=CC(=C)/C(F)=N\C | 5 ± 2 |
| C=NC1(F)CC=C1C | 38 ± 2 |
| C/C=C(/C)C1(F)C=N1 | 88 ± 2 |
| C/N=C(\F)C1(C)C=C1 | 122 ± 2 |

| isomer | energy |
|---|---|
| N=C1CC(N)(N[SiH3])C(=O)O1 | 0 |
| C=C(N)OC(=O)C(=N)N[SiH3] | 41 ± 3 |
| N=C1CNC(N[SiH3])C(=O)O1 | 45 ± 3 |
| N=C1CC(O)(C(=N)N[SiH3])O1 | 74 ± 3 |